Loss of methane, calculated (electronic energies, gas phase; products apart; closed-shell steps only)

barrier, reaction energy in kJ/mol
- CC(O)(Br)COCCl → C.O=C(Br)COCCl: 379 ± 2, 40 ± 2
- C/C=C(\[C@@H](C)O)[C@@H](C)F → C.C=C/C(=C\O)C(C)F: 349 ± 3, 71 ± 3
- C/C(=C(/O)CBr)C(C)O → C.C/C(=C\O)C(=O)CBr: 251 ± 3, 31 ± 3
- C/C(O)=C1\C(=O)NC1(C)C=S → C.CC(=O)C1=C(C=S)NC1=O: 285 ± 3, 95 ± 3
- C[C@@H](O)[C@@H]1NC(=O)OC1=N → C.N=C1OC(=O)NC1C=O: 382 ± 3, 70 ± 3
- C=C[C@@H](OC)[C@](C)(N)Cl → C.C=CC(OC)C(=N)Cl: 393 ± 9, 82 ± 3
- C/C(=C(/O)CBr)C(C)O → C.C/C(C=O)=C(/O)CBr: 339 ± 3, 9 ± 3
- C=CCC(=O)OC(=O)CNC(C)=O → C.C=CCC(=O)OC(=O)CN=C=O: 368 ± 4, 74 ± 4
- CC/C(C)=N\C/C(N)=C\Cl → C.C=C(C)/N=C/C(N)=C\Cl: 330 ± 3, 66 ± 3
- CBCC(C)(O)CC → C.CBCC(=O)CC: 361 ± 2, 23 ± 2
- C=N[C@@](C)(CCl)[C@H](C)OC → C.C=NC(C)(CCl)C(C)=O: 366 ± 9, -22 ± 3
- CC(C)/C(F)=C(\O)Cl → C.C/C=C(\F)C(=O)Cl: 265 ± 2, -1 ± 2
- C=C(N)C[C@@H](C)N[C@@H](C)O → C.C=C(N)CC(C)NC=O: 321 ± 3, -14 ± 3
- CC/C(C)=C(\O)OC#N → C.C=C(C)C(=O)OC#N: 252 ± 3, -17 ± 3
- C=C1SN[Si@@H](C)C[C@@H]1C → C.C=C1SN=[SiH]CC1C: 343 ± 3, 192 ± 3